Calculated reaction path (electronic energies, gas phase; from a machine-learned potential, ±0.03 eV)

COC(C)(C)SBN → C=C(C)OC.NBS

Start (Å)
C 0.031 1.059 2.483
O -0.386 1.504 1.205
C -0.446 0.530 0.188
C -1.071 1.236 -0.996
C -1.249 -0.691 0.603
S 1.319 0.071 -0.203
B 1.175 -1.145 -1.529
N 2.329 -1.691 -2.093
H -0.727 0.435 2.959
H 0.970 0.505 2.425
H 0.178 1.954 3.078
H -1.089 0.586 -1.868
H -0.503 2.133 -1.230
H -2.093 1.519 -0.742
H -2.238 -0.369 0.931
H -0.765 -1.241 1.406
H -1.365 -1.363 -0.244
H 0.113 -1.486 -1.945
H 2.290 -2.361 -2.838
H 3.260 -1.453 -1.804

Saddle point (Å), 2.11 eV above the start
C -0.445 1.424 2.312
O -0.715 1.714 0.914
C -1.055 0.769 0.130
C -1.115 1.130 -1.297
C -1.318 -0.576 0.588
S 1.868 -0.491 0.509
B 1.609 -1.381 -1.013
N 2.652 -1.938 -1.781
H -1.369 1.129 2.803
H 0.314 0.645 2.340
H -0.075 2.357 2.716
H -0.504 0.405 -1.837
H -0.746 2.137 -1.462
H -2.143 1.029 -1.647
H -1.776 -0.632 1.570
H -0.234 -0.936 0.690
H -1.832 -1.170 -0.157
H 0.501 -1.556 -1.480
H 2.502 -2.455 -2.627
H 3.610 -1.875 -1.487

Product (Å), 0.58 eV from the start
C -1.211 1.681 2.459
O -1.132 1.843 1.056
C -1.258 0.716 0.312
C -1.123 1.034 -1.139
C -1.458 -0.515 0.800
S 2.314 -0.820 0.207
B 1.955 -1.593 -1.393
N 2.996 -2.078 -2.181
H -2.172 1.253 2.748
H -0.406 1.038 2.820
H -1.107 2.673 2.886
H -1.261 0.142 -1.743
H -0.134 1.447 -1.337
H -1.860 1.784 -1.426
H -1.541 -0.727 1.853
H 1.037 -0.577 0.527
H -1.540 -1.339 0.109
H 0.835 -1.686 -1.779
H 2.834 -2.505 -3.074
H 3.963 -2.042 -1.915

Changing bonds at start, saddle and product (Å; atoms numbered as listed): C3-S6 1.86, 3.21, 3.89; C5-H16 1.09, 1.15, 2.51; S6-H16 2.94, 2.16, 1.34


C/C(COCP)=C(/N)O → C/C(COCP)=C(/[NH3+])[O-] ([1,3] hydrogen shift)

Start (Å)
C 1.924 -0.491 0.427
C 0.504 -0.125 0.738
C -0.044 1.163 0.189
O -1.202 1.015 -0.641
C -1.003 0.180 -1.765
P -0.026 0.865 -3.189
C -0.288 -0.900 1.490
N -1.664 -0.731 1.659
O 0.196 -2.003 2.135
H 2.093 -0.524 -0.652
H 2.180 -1.461 0.844
H 2.621 0.243 0.836
H 0.741 1.686 -0.362
H -0.386 1.824 0.987
H -1.996 -0.043 -2.152
H -0.543 -0.768 -1.470
H -0.555 2.172 -3.136
H 1.152 1.203 -2.489
H -1.940 -0.631 2.625
H -2.040 0.003 1.076
H -0.535 -2.623 2.212

Saddle point (Å), 1.67 eV above the start
C 2.006 -0.466 0.393
C 0.579 -0.168 0.747
C -0.076 1.093 0.261
O -1.211 0.868 -0.591
C -0.914 0.143 -1.770
P 0.041 1.006 -3.112
C -0.151 -1.050 1.444
N -1.592 -0.842 1.775
O 0.027 -2.240 1.945
H 2.153 -0.488 -0.691
H 2.300 -1.431 0.796
H 2.684 0.290 0.793
H 0.659 1.708 -0.262
H -0.484 1.697 1.071
H -1.875 -0.126 -2.204
H -0.384 -0.786 -1.533
H -0.556 2.276 -2.945
H 1.194 1.334 -2.368
H -1.748 -0.151 2.501
H -2.174 -0.635 0.970
H -1.289 -1.977 2.147

Product (Å), 0.82 eV from the start
C 2.080 -0.441 0.342
C 0.651 -0.215 0.749
C -0.058 1.014 0.283
O -1.230 0.776 -0.540
C -0.959 0.043 -1.723
P -0.088 0.931 -3.101
C 0.044 -1.150 1.528
N -1.550 -0.742 1.748
O 0.289 -2.209 2.081
H 2.188 -0.479 -0.746
H 2.439 -1.384 0.746
H 2.743 0.350 0.701
H 0.640 1.644 -0.269
H -0.463 1.626 1.093
H -1.928 -0.265 -2.116
H -0.385 -0.860 -1.493
H -0.723 2.178 -2.921
H 1.078 1.303 -2.400
H -1.661 -0.201 2.599
H -1.910 -0.230 0.937
H -2.008 -1.638 1.868

Changing bonds at start, saddle and product (Å; atoms numbered as listed): O9-H21 0.96, 1.36, 2.38; N8-H21 2.27, 1.23, 1.01


C=C1OC1=C=NN → C=C([O-])C#CN=[NH2+] (ring opening)

Start (Å)
C 0.478 2.299 1.639
C 0.415 1.545 0.562
O 0.361 1.701 -0.822
C 0.352 0.392 -0.218
C 0.243 -0.834 -0.602
N 0.333 -2.017 -0.966
N -0.808 -2.787 -1.072
H 0.504 3.373 1.551
H 0.505 1.833 2.610
H -0.640 -3.523 -1.739
H -1.638 -2.250 -1.294

Saddle point (Å), 0.66 eV above the start
C 0.450 2.287 1.512
C 0.348 1.602 0.346
O 0.173 1.990 -0.873
C 0.382 0.187 0.181
C 0.294 -0.946 -0.329
N 0.352 -2.147 -0.760
N -0.770 -2.699 -1.209
H 0.313 3.357 1.532
H 0.756 1.759 2.402
H -0.635 -3.548 -1.725
H -1.561 -2.110 -1.429

Product (Å), 0.16 eV from the start
C 0.581 2.179 1.363
C 0.177 1.766 0.048
O -0.202 2.528 -0.834
C 0.187 0.327 -0.091
C 0.153 -0.898 -0.192
N 0.194 -2.194 -0.261
N -0.731 -2.759 -1.049
H 0.347 3.179 1.695
H 1.109 1.495 2.009
H -0.519 -3.707 -1.298
H -1.191 -2.184 -1.742

Changing bonds at start, saddle and product (Å; atoms numbered as listed): O3-C4 1.44, 2.10, 2.36